Isomers by computed energy, kJ/mol (gas phase, electronic energies; best shapes found; from a machine-learned potential, ±3 kJ/mol)

N/C(O)=C1/SCCC1Cl < C[C@H]1O[C@H](N)C(=S)[C@@H]1Cl < C=C[C@@H](Cl)C(=S)[C@@H](N)O
0, 61, 112